Calculated reaction path (electronic energies, gas phase; ±0.7 kcal/mol)

CC(C)([OH2+])c1ccc(Cl)cc1 → CC(C)(O)C1C=C[C+](Cl)C=C1 ([1,3] hydrogen shift)

Reactant (Å):
C 0.36 1.84 -1.35
C -0.32 0.55 -0.99
C -0.68 -0.29 -2.18
O -1.86 1.15 -0.47
C 0.14 -0.14 0.23
C 0.30 -1.53 0.26
C 0.76 -2.17 1.40
C 1.06 -1.42 2.53
Cl 1.62 -2.20 3.94
C 0.89 -0.03 2.54
C 0.45 0.60 1.39
H 0.49 2.50 -0.50
H 1.35 1.57 -1.72
H -0.16 2.36 -2.14
H 0.25 -0.71 -2.58
H -1.12 0.32 -2.97
H -1.35 -1.11 -1.93
H -2.50 1.27 -1.19
H -2.23 0.54 0.18
H 0.08 -2.13 -0.61
H 0.90 -3.24 1.41
H 1.12 0.53 3.42
H 0.33 1.67 1.40

Transition state (Å), 30.7 kcal/mol above it:
C 0.45 1.85 -1.40
C -0.41 0.66 -1.04
C -0.69 -0.24 -2.23
O -1.71 1.14 -0.47
C 0.02 -0.11 0.22
C 0.23 -1.51 0.25
C 0.65 -2.15 1.39
C 0.90 -1.39 2.55
Cl 1.41 -2.18 3.96
C 0.74 -0.00 2.56
C 0.33 0.63 1.40
H 0.55 2.54 -0.57
H 1.44 1.51 -1.71
H -0.00 2.38 -2.24
H 0.23 -0.66 -2.62
H -1.14 0.36 -3.02
H -1.37 -1.05 -1.97
H -2.45 1.00 -1.07
H -1.24 0.20 0.47
H 0.06 -2.10 -0.65
H 0.79 -3.21 1.42
H 0.94 0.55 3.46
H 0.19 1.71 1.41

Product (Å), at 11.1 kcal/mol:
C 0.82 1.18 -1.21
C -0.58 0.62 -0.97
C -1.06 -0.19 -2.17
O -1.50 1.66 -0.67
C -0.62 -0.24 0.34
C 0.16 -1.49 0.27
C 1.03 -1.86 1.24
C 1.21 -1.01 2.36
Cl 2.30 -1.47 3.55
C 0.50 0.20 2.51
C -0.37 0.57 1.54
H 1.14 1.79 -0.36
H 1.54 0.38 -1.37
H 0.81 1.81 -2.10
H -0.36 -0.97 -2.45
H -1.16 0.48 -3.02
H -2.04 -0.63 -1.97
H -1.58 2.24 -1.43
H -1.68 -0.53 0.39
H 0.01 -2.13 -0.59
H 1.59 -2.78 1.19
H 0.67 0.80 3.39
H -0.92 1.50 1.62

Bond lengths, start to saddle to product (Å; atoms in order): O4-H19 0.97, 1.41, 2.44; C5-H19 2.47, 1.32, 1.11


C[BH-](C)/[NH+]=C(/C)C1CO1 → CBNC(C)(C)C1CO1 ([1,3] shift of a group)

Reactant (Å):
C -0.13 1.03 0.45
C -0.40 2.34 1.11
N -0.78 0.63 -0.57
C 0.94 0.17 1.02
C 0.88 -0.24 2.42
O 1.76 0.80 2.00
H -1.24 2.85 0.64
H -0.60 2.20 2.17
H 0.49 2.96 1.04
H -1.49 1.28 -0.89
H 1.46 -0.46 0.31
H 0.05 0.08 3.04
H 1.36 -1.16 2.70
C 0.64 -0.73 -2.33
B -0.72 -0.75 -1.45
C -0.87 -2.02 -0.46
H 1.56 -0.83 -1.75
H 0.63 -1.58 -3.02
H 0.75 0.17 -2.94
H -1.70 -0.62 -2.16
H -0.01 -2.19 0.20
H -1.76 -1.97 0.17
H -0.97 -2.92 -1.07

Transition state (Å), 40.7 kcal/mol above it:
C -0.07 0.70 0.18
C -1.02 1.35 1.14
N 0.05 1.23 -1.08
C 1.24 0.23 0.74
C 1.44 -0.15 2.13
O 1.83 1.15 1.66
H -1.98 1.52 0.65
H -1.19 0.77 2.04
H -0.59 2.31 1.42
H -0.68 1.92 -1.23
H 1.93 -0.15 -0.01
H 0.60 -0.15 2.82
H 2.26 -0.80 2.39
C 0.50 -1.13 -2.25
B -0.51 -0.18 -1.47
C -1.03 -1.14 0.07
H 1.40 -1.39 -1.69
H 0.03 -2.06 -2.55
H 0.83 -0.62 -3.16
H -1.63 -0.04 -1.86
H -0.35 -1.54 0.82
H -1.97 -0.84 0.52
H -1.24 -1.96 -0.63

Product (Å), at -24.4 kcal/mol:
C -0.36 0.18 0.47
C -1.04 1.06 1.51
N -0.65 0.75 -0.85
C 1.15 0.15 0.66
C 1.81 0.26 1.96
O 1.79 1.36 1.04
H -2.10 1.11 1.28
H -0.93 0.65 2.51
H -0.62 2.07 1.49
H -1.07 1.67 -0.78
H 1.67 -0.39 -0.12
H 1.22 0.41 2.85
H 2.78 -0.20 2.10
C 0.26 -1.07 -2.57
B -0.43 0.29 -2.15
C -0.90 -1.24 0.58
H 0.81 -1.60 -1.79
H -0.51 -1.75 -2.95
H 0.94 -0.89 -3.40
H -0.82 1.02 -3.01
H -0.77 -1.62 1.60
H -1.97 -1.25 0.34
H -0.40 -1.93 -0.10

Changing bonds at start, saddle and product (Å; atoms numbered as listed): B15-C16 1.62, 1.89, 3.17; C1-C16 3.27, 2.08, 1.53


C[C@]1(N)[C@@H](F)[C@@H]2C[C@@]21Cl → C[C@@]1(N)C(CCl)=C[C@@H]1F

Reactant (Å):
C -1.09 1.08 -1.01
C 0.03 0.12 -0.67
N 0.93 0.01 -1.79
C -0.36 -1.31 -0.15
F 0.20 -2.32 -0.91
C 0.39 -1.08 1.14
C -0.21 0.11 1.84
C 0.72 0.34 0.71
Cl 2.18 1.26 0.88
H -1.81 1.17 -0.20
H -0.68 2.07 -1.22
H -1.60 0.73 -1.91
H 1.44 0.88 -1.89
H 1.61 -0.73 -1.65
H -1.43 -1.52 -0.07
H 1.00 -1.82 1.65
H 0.21 0.31 2.82
H -1.27 0.32 1.75

Transition state (Å), 58.0 kcal/mol above it:
C -1.34 0.68 -0.94
C -0.04 -0.06 -0.67
N 0.87 0.12 -1.77
C -0.18 -1.57 -0.28
F 0.52 -2.45 -1.07
C 0.48 -1.26 1.04
C 0.01 0.93 1.80
C 0.51 0.14 0.77
Cl 2.40 1.30 0.76
H -2.08 0.50 -0.16
H -1.16 1.75 -1.01
H -1.75 0.34 -1.89
H 1.26 1.05 -1.72
H 1.65 -0.52 -1.67
H -1.21 -1.92 -0.22
H 0.70 -1.84 1.91
H 0.32 0.73 2.81
H -0.72 1.71 1.62

Product (Å), at -6.2 kcal/mol:
C -1.40 0.61 -0.95
C -0.12 -0.15 -0.65
N 0.83 0.07 -1.71
C -0.30 -1.67 -0.32
F 0.50 -2.51 -1.08
C 0.23 -1.36 1.05
C 0.67 1.11 1.66
C 0.34 -0.05 0.81
Cl 2.02 2.06 0.97
H -2.16 0.41 -0.19
H -1.22 1.68 -0.97
H -1.78 0.31 -1.92
H 1.15 1.03 -1.70
H 1.64 -0.52 -1.58
H -1.32 -2.04 -0.39
H 0.38 -1.98 1.92
H 0.97 0.81 2.66
H -0.18 1.80 1.73

Changing bonds at start, saddle and product (Å; atoms numbered as listed): C6-C7 1.51, 2.36, 2.59; C8-Cl9 1.74, 2.22, 2.70; C7-Cl9 2.82, 2.64, 1.80